Lowest calculated barriers found (gas phase, electronic energies; products apart; from a machine-learned potential, ±0.6 kcal/mol)

Reactions of C#CCC(C)(CC)N=N

| product | barrier (kcal/mol) | reaction energy (kcal/mol) | kind |
|---|---|---|---|
| C#CC/C(C)=N\N.C=C | 51.0 | 21.8 | loss of ethylene |